Lowest calculated barriers found (gas phase, no zero-point energy; products apart; closed-shell steps only; machine-learned potential)

reaction, barrier, reaction energy (kcal/mol)
C1CC2CON=C1C2>>C=CCCC(=C)N=O  48.4 ± 0.6  8.7 ± 0.6
CC(N)C(S)=C=S>>CC1[NH2+]C([S-])=C1S  14.8 ± 0.5  13.6 ± 0.5
CC(N)C(S)=C=S>>CC=N.SC#CS  33.9 ± 0.5  36.4 ± 0.5
CC(N)C(S)=C=S>>C[C@H](N)[C@@H]1SC1=S  42.9 ± 0.5  -6.4 ± 0.5
CC(N)C(S)=C=S>>CC(N)C1=C(S)S1  44.5 ± 0.6  24.2 ± 0.5
CC(N)C(S)=C=S>>CC(N)C(=S)C=S  49.3 ± 2.1  -4.8 ± 0.5
CC(N)C(S)=C=S>>CC(=S)/C(S)=C/N  60.0 ± 0.5  -18.1 ± 0.5
CC(C#N)(CN)CN>>C=N.CC(=C=N)CN  58.4 ± 0.6  50.5 ± 0.6
CC(C#N)(CN)CN>>CC(=C=NCN)CN  73.9 ± 0.6  30.1 ± 0.6
CC(C#N)(CN)CN>>C/C(C#N)=C/N.CN  77.8 ± 2.1  15.7 ± 0.6
CC(C#N)(CN)CN>>CC1(CN)[C]NNC1  87.2 ± 0.6  56.4 ± 0.6
CC(C#N)(CN)CN>>CC1(CN)CNC1=N  89.1 ± 0.6  12.5 ± 0.6
CC(C#N)(CN)CN>>C=N.CC(C#N)CN  104.1 ± 0.6  23.2 ± 0.6
CC(C#N)(CN)CN>>CC(N)(C#N)CCN  119.8 ± 0.6  0.8 ± 0.6
C=NC(OCC=N)C(C)=C=N>>CN1[C@H](OCC=N)[C@@]1(C)C#N  37.0 ± 0.8  -11.1 ± 0.8
C=NC(OCC=N)C(C)=C=N>>CC#CNC/N=C/OCC=N  38.3 ± 0.8  3.5 ± 0.8
C=NC(OCC=N)C(C)=C=N>>C=N/C=C(/C)C=N.N=CC=O  45.2 ± 0.8  -6.0 ± 0.8
C=NC(OCC=N)C(C)=C=N>>C#N.C/C(C=N)=C\OCC=N  45.9 ± 0.8  -6.6 ± 0.8
CN(C)OC[SiH3]>>C=NC.OC[SiH3]  55.8 ± 0.5  -14.1 ± 0.4
CN(C)OC[SiH3]>>CNC.O=C[SiH3]  56.7 ± 0.4  -14.8 ± 0.4
NC1=CN[C@H]2C[C@@H]12>>NC1=CCC=[NH+][CH-]1  11.9 ± 0.5  7.6 ± 0.5
NC1=CN[C@H]2C[C@@H]12>>C=C/C=C(/N)C=N  50.7 ± 2.1  -8.7 ± 0.5
NC1=CN[C@H]2C[C@@H]12>>N=C1CN[C@H]2C[C@@H]12  67.9 ± 0.5  -1.8 ± 0.5
NC1=CN[C@H]2C[C@@H]12>>NC1=C[NH2+][C@H]2[CH-][C@@H]12  75.3 ± 0.5  65.5 ± 0.5
CCC1=CCNCC1>>C=CC(=C)CC.C=N  57.3 ± 0.6  34.8 ± 0.6
CCC1=CCNCC1>>C=C/C(=C\CN)CC  66.5 ± 0.6  13.9 ± 0.6
CCC1=CCNCC1>>C=NC/C=C(\C)CC  108.4 ± 0.6  17.2 ± 0.6
CC(C)C(C)(C#N)N=N>>C/C(C#N)=N/N.C=CC  47.8 ± 0.6  16.8 ± 0.6
CC(C)C(C)(C#N)N=N>>C/C(C#N)=N\N.C=CC  50.1 ± 0.6  18.8 ± 0.6